Easiest reactions found, calculated (electronic energies, gas phase; closed-shell steps only; machine-learned potential)

Reactant: COC[C@@H]1[C@@H]2[C@H]1[C@H]2[C@@H]1CO1
Product: COC[C@@H]1[C@H]2[C@H](CC=O)[C@@H]12
Reaction energy: -91 ± 2 kJ/mol
Barrier: 243 ± 9 kJ/mol

Reactant: COC[C@@H]1[C@@H]2[C@H]1[C@H]2[C@@H]1CO1
Product: COC[C@@H]1[C@H]2/C(=C/CO)[C@@H]12
Reaction energy: -20 ± 2 kJ/mol
Barrier: 304 ± 2 kJ/mol

Reactant: COC[C@@H]1[C@@H]2[C@H]1[C@H]2[C@@H]1CO1
Product: COC/C=C\C=C/C1CO1
Reaction energy: -101 ± 2 kJ/mol
Barrier: 307 ± 9 kJ/mol

* * *

Reactant: CS[C@@H]1[C@@H]2[C@H]1[C@@H]2[Si](C)(C)C
Product: CS/C=C/C=C/[Si](C)(C)C
Reaction energy: -136 ± 3 kJ/mol
Barrier: 167 ± 3 kJ/mol

Reactant: CS[C@@H]1[C@@H]2[C@H]1[C@@H]2[Si](C)(C)C
Product: CS/C=C\C=C\[Si](C)(C)C
Reaction energy: -132 ± 3 kJ/mol
Barrier: 260 ± 9 kJ/mol